Partners for CC([SiH3])Br: lowest computed barriers found (electronic energies, gas phase; reactants and products apart; from a machine-learned potential, ±0.02 eV)

barrier and reaction energy in eV
hydrogen chloride → CC(Br)[SiH2]Cl.[H][H]   1.44   -0.91
ethanol → CCO[SiH2]C(C)Br.[H][H]   1.47   -0.87
formaldehyde oxide → CC(Br)[SiH2]COO   0.53   -2.41
nitric acid → CC(Br)[SiH2]ON(O)O   1.66   -1.45
hydroxylamine → CC(Br)[SiH2]ON.[H][H]   1.66   -0.78
phosphaethene → CC(Br)[SiH2]CP   1.59   -1.54